Isomers, calculated energies in kcal/mol (electronic energies, gas phase; best shapes found; from a machine-learned potential)

CCC[C@H]1NC[C@@H](S)NS1 < CC[C@@H]1CSN[C@H](S)CN1 < CCC/C=N/CC(S)NS < CCC[C@H]1NC[C@@H]([S-])[NH2+]S1
0.0, 2.1 ± 0.7, 13.3 ± 0.7, 21.5 ± 0.7

BN(C=O)CC=O < [BH3-][N+]1=CCOC1=O < [BH3-][NH+]1C=COC1=O < [O+]#CN1[BH2-]C(O)C1 < [BH3-]N(C#[O+])CC=O
0.0, 21.8 ± 0.5, 30.4 ± 0.5, 35.1 ± 0.5, 39.2 ± 0.5

COCCC1=CC(C)C1=S < C/C=C/C(=C=S)CCOC < C=CC1C(S)=C1CCOC
0.0, 1.5 ± 0.7, 29.9 ± 0.7

C=C(C(N)=O)C(C)(O)C(C)=N < C=C(N)C(C)(O)C(=C)C(N)=O < C=C1[C@](C)(O)C(=N)C[C@]1(N)O < C=C(N)C(C)(O)C(=C)C(=N)O
0.0, 5.1 ± 0.8, 13.1 ± 0.8, 20.4 ± 0.8

S=C1OCC(Cl)S1 < O=CC(Cl)SC=S < S=COCC(=S)Cl
0.0, 14.9 ± 0.5, 18.1 ± 0.5

CCNC/C(=C/OC)CC < CCN[C@H]1[C@@H](CC)[C@@H]1OC < CCNCC1(COC)CC1
0.0, 8.8 ± 0.7, 9.7 ± 0.7

NC1CCCC1(F)F < N[C@]1(F)CCC[C@H]1F < N=CCCCC(F)F < CCCC(F)(F)C=N < C=CCC(F)(F)[CH-][NH3+]
0.0, 1.0 ± 0.6, 14.7 ± 0.6, 14.9 ± 0.6, 70.7 ± 0.6

CCC1=C2N=CC=C2CC1 < C=C1C=CN=C1C(=C)CC < C=C1C2=C(CC)CC1C=N2
0.0, 16.8 ± 0.7, 86.9 ± 0.7

O=C1OC(CCCl)=CC1Br < C[C@H](Cl)C1=C[C@@H](Br)C(=O)O1 < Oc1oc(CCCl)cc1Br < O=C/C(Br)=C\C(=O)CCCl < O=C=C(Br)CC(=O)CCCl
0.0, 0.5 ± 0.7, 11.1 ± 0.7, 21.1 ± 0.7, 22.8 ± 0.7

CC(=C=O)S/N=C/N < CC(=C=O)N1SC1N < CC#COC(N)N=S
0.0, 23.5 ± 2.1, 61.8 ± 2.1